Substituent effects on [R]C1CNC1=O (retro-[2+2] cycloaddition), calculated (gas phase, no zero-point energy; products apart; closed-shell steps only; lowest routes found; from a machine-learned potential)

R = methoxymethyl: COCC1CNC1=O → C=N.COCC=C=O

barrier, reaction energy (kJ/mol)
trimethylsilyl: 228 ± 3, 127 ± 3
trifluoromethyl: 230 ± 3, 165 ± 3
dihydroxyboryl: 233 ± 2, 128 ± 2
4-chlorophenyl: 244 ± 4, 152 ± 4
4-(trifluoromethyl)phenyl: 252 ± 10, 151 ± 4
4-pyridyl: 253 ± 9, 148 ± 3
4-methylphenyl: 254 ± 9, 152 ± 4
4-aminophenyl: 254 ± 4, 155 ± 4
cyano: 256 ± 2, 152 ± 2
ethynyl: 256 ± 9, 152 ± 2
dimethylamino: 258 ± 3, 188 ± 2
amino: 261 ± 2, 183 ± 2
mercapto: 272 ± 2, 159 ± 2
silyl: 272 ± 2, 122 ± 2
chloro: 276 ± 2, 187 ± 2
methoxy: 276 ± 2, 206 ± 2
dimethylphosphino: 276 ± 3, 144 ± 2
bromo: 277 ± 2, 181 ± 2
chloromethyl: 277 ± 2, 168 ± 2
hydroxy: 278 ± 2, 212 ± 2
cyclobutyl: 280 ± 3, 165 ± 3
acetoxy: 280 ± 3, 192 ± 3
carboxymethyl: 280 ± 3, 166 ± 3
trifluoromethoxy: 281 ± 3, 214 ± 3
allyl: 281 ± 2, 168 ± 2
isopropyl: 282 ± 2, 167 ± 2
fluoro: 282 ± 2, 215 ± 2
oxiranyl: 285 ± 2, 167 ± 2
methoxymethyl: 286 ± 2, 163 ± 2
phenoxy: 287 ± 4, 203 ± 4
fluoromethyl: 288 ± 2, 161 ± 2
difluoromethyl: 288 ± 2, 166 ± 2
2-hydroxyethyl: 294 ± 3, 174 ± 2
hydroxymethyl: 298 ± 2, 168 ± 2